Calculated relative energies of isomers, kcal/mol (gas phase, no zero-point energy; best shapes found; ±0.5 kcal/mol)

CB(Br)C(=C=S)C(C)(C)C  0
CBC(=C=S)C(C)(C)CBr  31
CB/C(C(C)=S)=C(\C)CBr  36
CB[C@]1(C=S)C[C@]1(C)CBr  46
C[BH-]1[S+]=CC12CC2(C)CBr  48

---

CC(=O)/[NH+]=C/CCl  0
C=C(O)/[NH+]=C/CCl  9
CC1=[NH+]C(CCl)O1  11
CC(=[OH+])/N=C/CCl  11
CC(=[OH+])C(=N)CCl  25

---

CCC/C(OC)=C(/C)CC  0
C=C[C@@H](C)[C@H](CCC)OC  5
CCCC1(OC)[C@H](C)[C@H]1C  7

---

O/C=C(/C[SiH3])CS  0
C=C(C[SiH3])C(O)S  3
C=C(CS)C(O)[SiH3]  9
OCC1(CS)C[SiH2]1  12